Easiest reactions found, calculated (gas phase, electronic energies; products apart; machine-learned potential, ±0.02 eV)

Reactions of C=C=C(O)C(=C)C=C
1. C=CC1=C(O)C(=C)C1; barrier 1.34 eV   reaction energy -0.60 eV  (ring closure (ring of 4))
2. C=C=C(O)C1=CCC1; barrier 1.85 eV   reaction energy 0.27 eV  (ring closure (ring of 4))
3. C#C/C(O)=C(\C)C=C; barrier 1.87 eV   reaction energy -0.26 eV  ([1,5] hydrogen shift)
4. C=C1CC=C(C)C1=O; barrier 2.16 eV   reaction energy -2.22 eV


Reactions of C[C@@]1(OCCl)N[C@@H]1O
1. CC(=N)C=O.OCCl; barrier 1.73 eV   reaction energy -0.21 eV
2. CC(N)(C=O)OCCl; barrier 1.84 eV   reaction energy -0.85 eV
3. CC1(OCCl)C=N1.O; barrier 3.01 eV   reaction energy 0.95 eV  (loss of water)
4. C=C(OCCl)C(N)O; barrier 3.08 eV   reaction energy -0.37 eV
5. CC(=O)C(O)NCCl; barrier 3.22 eV   reaction energy -1.14 eV